Calculated start, saddle point and product (gas phase, no zero-point energy; machine-learned potential, ±0.6 kcal/mol)

[C-]#[N+]C(O)/C=C/C → C#N.C/C=C/C=O (loss of hydrogen cyanide)

Start (Å)
C 1.564 -1.175 1.394
C 0.392 -0.344 0.988
C -2.586 -0.492 -2.309
N -1.930 0.108 -1.545
C -1.084 0.825 -0.628
O -0.728 2.063 -1.175
C 0.092 -0.029 -0.270
H 2.206 -0.626 2.082
H 2.156 -1.471 0.530
H 1.235 -2.076 1.911
H -0.254 0.016 1.781
H -1.676 1.048 0.256
H -0.142 1.910 -1.922
H 0.701 -0.378 -1.097

Saddle point (Å), 41.4 kcal/mol above the start
C 1.413 -1.306 1.352
C 0.416 -0.260 1.015
C -1.648 -0.390 -2.373
N -2.239 -0.402 -1.354
C -0.772 1.240 -0.385
O -0.912 1.999 -1.406
C 0.198 0.211 -0.226
H 2.081 -0.960 2.141
H 1.999 -1.596 0.485
H 0.896 -2.187 1.737
H -0.195 0.124 1.824
H -1.300 1.592 0.495
H -0.722 1.463 -2.214
H 0.729 -0.149 -1.094

Product (Å), -13.3 kcal/mol from the start
C 1.166 -1.138 1.927
C 0.425 0.061 1.449
C -1.113 -0.375 -3.531
N -1.034 -1.285 -4.235
C -0.728 1.472 -0.153
O -1.156 1.724 -1.263
C -0.016 0.246 0.198
H 2.150 -0.853 2.298
H 1.291 -1.871 1.134
H 0.637 -1.605 2.758
H 0.231 0.843 2.177
H -0.870 2.190 0.672
H -1.178 0.458 -2.854
H 0.144 -0.488 -0.582

Changing bonds at start, saddle and product (Å; atoms numbered as listed): N4-C5 1.44, 2.41, 4.94; O6-H13 0.96, 0.99, 2.03; C3-H13 3.45, 2.08, 1.08


C=C=NC(O)OC=C → C=COC=O.CC#N

Start (Å)
C 1.231 1.134 2.127
C 1.223 0.978 0.824
N 1.235 0.834 -0.388
C -0.002 1.009 -1.164
O -0.998 1.694 -0.490
O -0.410 -0.251 -1.621
C -0.844 -1.123 -0.659
C -0.724 -2.435 -0.819
H 1.500 2.088 2.554
H 1.024 0.294 2.769
H 0.241 1.565 -2.061
H -0.883 1.584 0.462
H -1.341 -0.678 0.194
H -1.138 -3.100 -0.078
H -0.237 -2.849 -1.688

Saddle point (Å), 18.2 kcal/mol above the start
C 1.007 1.264 1.831
C 1.606 0.926 0.649
N 1.708 0.722 -0.516
C -0.093 0.978 -1.085
O -0.756 1.501 -0.112
O -0.402 -0.263 -1.522
C -1.031 -1.118 -0.643
C -0.892 -2.428 -0.785
H 1.261 2.225 2.257
H 0.800 0.464 2.528
H 0.195 1.610 -1.913
H -0.185 1.444 0.856
H -1.654 -0.642 0.099
H -1.438 -3.091 -0.134
H -0.250 -2.846 -1.546

Product (Å), -35.2 kcal/mol from the start
C 0.598 3.042 1.265
C 1.302 2.797 0.013
N 1.873 2.591 -0.971
C 0.126 -0.227 -0.689
O -0.365 0.264 0.290
O -0.073 -1.489 -1.112
C -0.907 -2.290 -0.349
C -1.072 -3.560 -0.689
H 0.987 3.940 1.737
H 0.734 2.190 1.923
H 0.800 0.289 -1.374
H -0.464 3.160 1.071
H -1.367 -1.798 0.493
H -1.723 -4.182 -0.097
H -0.574 -3.983 -1.548

Bond lengths, start to saddle to product (Å; atoms in order): N3-C4 1.47, 1.91, 3.33; O5-H12 0.96, 1.12, 3.00; C1-H12 2.73, 1.55, 1.09


CC1CN1OCBS → CC1C[NH+]1O/C=[BH-]\S ([1,3] hydrogen shift)

Start (Å)
C 0.345 -1.948 1.283
C -0.300 -1.424 0.035
C 0.296 -1.634 -1.302
N 0.402 -0.323 -0.641
O -0.569 0.553 -1.250
C -0.076 1.884 -1.106
B -0.171 2.510 0.327
S -1.006 1.616 1.615
H 0.102 -1.316 2.136
H 1.428 -1.965 1.166
H 0.006 -2.961 1.491
H -1.374 -1.298 0.048
H -0.368 -1.661 -2.153
H 1.234 -2.161 -1.402
H 0.946 1.945 -1.493
H -0.693 2.487 -1.782
H 0.271 3.592 0.542
H -0.888 2.539 2.575

Saddle point (Å), 48.6 kcal/mol above the start
C 0.510 -1.760 1.196
C -0.324 -1.417 0.001
C 0.193 -1.555 -1.389
N 0.074 -0.230 -0.761
O -0.962 0.629 -1.231
C -0.275 1.902 -1.050
B -0.293 2.551 0.269
S -1.138 1.719 1.670
H 0.231 -1.128 2.037
H 1.567 -1.613 0.983
H 0.356 -2.804 1.465
H -1.399 -1.458 0.112
H -0.508 -1.705 -2.194
H 1.209 -1.885 -1.547
H 0.730 0.773 -0.571
H 0.027 2.320 -2.001
H 0.295 3.567 0.464
H -0.706 2.530 2.640

Product (Å), 41.5 kcal/mol from the start
C 0.423 -1.775 1.242
C -0.349 -1.420 0.010
C 0.243 -1.534 -1.353
N 0.072 -0.220 -0.718
O -0.927 0.659 -1.223
C -0.394 1.998 -1.137
B -0.303 2.641 0.160
S -0.897 1.694 1.655
H 0.109 -1.143 2.069
H 1.492 -1.642 1.083
H 0.245 -2.819 1.493
H -1.429 -1.452 0.060
H -0.414 -1.659 -2.199
H 1.266 -1.861 -1.461
H 0.855 0.363 -0.395
H -0.103 2.351 -2.116
H 0.144 3.732 0.324
H -0.445 2.524 2.597

Changing bonds at start, saddle and product (Å; atoms numbered as listed): C6-H15 1.10, 1.58, 2.19; N4-H15 2.48, 1.21, 1.03